Computed reactions, easiest found (electronic energies, gas phase; reactants and products apart; closed-shell steps only; machine-learned potential)

reactant: O=N[C@@H](Cl)C1=C[C@@H]1F
product: F.O=NC(Cl)=C1C=C1
barrier: 50.3 ± 0.6 kcal/mol
reaction energy: +9.4 ± 0.6 kcal/mol

reactant: O=N[C@@H](Cl)C1=C[C@@H]1F
product: [O-]/[NH+]=C(/Cl)C1=CC1F
barrier: 50.4 ± 0.6 kcal/mol
reaction energy: -8.4 ± 0.6 kcal/mol

reactant: O=N[C@@H](Cl)C1=C[C@@H]1F
product: ON1[C@@H](Cl)[C@@]12C=C2F
barrier: 58.6 ± 0.6 kcal/mol
reaction energy: +22.0 ± 0.6 kcal/mol

reactant: C=NC(C)C(=C=N)C(C)C
product: CC(C)[C@@]1(C#N)[C@@H](C)N1C
barrier: 34.8 ± 0.7 kcal/mol
reaction energy: -15.4 ± 0.7 kcal/mol

reactant: C=NC(C)C(=C=N)C(C)C
product: C=CN=C.CC(C)C#CN
barrier: 61.8 ± 0.7 kcal/mol
reaction energy: +35.6 ± 0.7 kcal/mol

reactant: C=NC(C)C(=C=N)C(C)C
product: C=N[C@@H](C)[C@@H](C#N)C(C)C
barrier: 66.8 ± 0.7 kcal/mol
reaction energy: -27.2 ± 0.7 kcal/mol

reactant: C=NC(C)C(=C=N)C(C)C
product: C=CC.C=NC(C)C#CN
barrier: 67.7 ± 0.7 kcal/mol
reaction energy: +37.4 ± 0.7 kcal/mol

reactant: N[C@@]1(O)N[C@H]1CF
product: NC(=O)C(N)CF
barrier: 24.3 ± 0.5 kcal/mol
reaction energy: -37.2 ± 0.5 kcal/mol

reactant: N[C@@]1(O)N[C@H]1CF
product: NC(=O)NCCF
barrier: 37.4 ± 0.5 kcal/mol
reaction energy: -42.8 ± 0.5 kcal/mol

reactant: C/C=C1/S[C@@H](C)C[C@H]1C=O
product: C=CC1=CCC(C)S1.C=O
barrier: 61.0 ± 0.7 kcal/mol
reaction energy: +28.2 ± 0.7 kcal/mol

reactant: C/C=C1/S[C@@H](C)C[C@H]1C=O
product: C=CCC(C=O)C(=S)CC
barrier: 65.4 ± 0.7 kcal/mol
reaction energy: +20.2 ± 0.7 kcal/mol

reactant: C/C=C1/S[C@@H](C)C[C@H]1C=O
product: C[C@H]1CC2=CO[C@H](C)[C@H]2S1
barrier: 69.3 ± 0.7 kcal/mol
reaction energy: +2.3 ± 0.7 kcal/mol

reactant: C/C=C1/S[C@@H](C)C[C@H]1C=O
product: C/C=C1/SC(C)C/C1=C\O
barrier: 70.0 ± 0.7 kcal/mol
reaction energy: +6.3 ± 0.7 kcal/mol

reactant: C/C=C1/S[C@@H](C)C[C@H]1C=O
product: C=CCC(C=O)/C(S)=C\C
barrier: 72.9 ± 0.8 kcal/mol
reaction energy: +23.8 ± 0.7 kcal/mol

reactant: N=C(Br)N1CCNS1
product: N=C=NCCNSBr
barrier: 33.1 ± 0.6 kcal/mol
reaction energy: -6.4 ± 0.6 kcal/mol

reactant: N=C(Br)N1CCNS1
product: N/C(Br)=N\CCN=S
barrier: 48.3 ± 0.6 kcal/mol
reaction energy: +15.2 ± 2.1 kcal/mol

reactant: N=C(Br)N1CCNS1
product: N=C(Br)NCCN=S
barrier: 67.0 ± 0.6 kcal/mol
reaction energy: +13.4 ± 2.1 kcal/mol

reactant: O=c1[nH]occ1O
product: [O-]c1co[nH+]c1O
barrier: 26.7 ± 0.5 kcal/mol
reaction energy: +24.5 ± 0.5 kcal/mol

reactant: O=c1[nH]occ1O
product: N=C(O)C(=O)C=O
barrier: 38.0 ± 2.1 kcal/mol
reaction energy: -21.7 ± 0.6 kcal/mol

reactant: O=c1[nH]occ1O
product: O=CC1(O)NC1=O
barrier: 45.6 ± 2.1 kcal/mol
reaction energy: -0.3 ± 0.6 kcal/mol

reactant: O=c1[nH]occ1O
product: Oc1conc1O
barrier: 52.9 ± 0.5 kcal/mol
reaction energy: -1.1 ± 0.5 kcal/mol

reactant: O=c1[nH]occ1O
product: O=C/C(O)=C1\NO1
barrier: 54.5 ± 0.6 kcal/mol
reaction energy: +43.3 ± 0.5 kcal/mol

reactant: C[Si](C)(C)C(O)/C=C/B(O)O
product: C=[Si](C)C.O/C=C\CB(O)O
barrier: 61.0 ± 0.8 kcal/mol
reaction energy: +48.7 ± 0.8 kcal/mol

reactant: C[Si](C)(C)C(O)/C=C/B(O)O
product: C=[Si](C)C.OC/C=C/B(O)O
barrier: 91.1 ± 0.8 kcal/mol
reaction energy: +50.1 ± 0.8 kcal/mol

reactant: C[Si](C)(C)C(O)/C=C/B(O)O
product: C[Si]1(C)C[C@@H](CB(O)O)[C@H]1O
barrier: 94.3 ± 0.8 kcal/mol
reaction energy: +7.3 ± 0.8 kcal/mol

reactant: C[Si](C)(C)C(O)/C=C/B(O)O
product: C=CB(O)O.C[Si](C)(C)C=O
barrier: 94.7 ± 0.8 kcal/mol
reaction energy: +20.9 ± 0.8 kcal/mol

reactant: C[Si](C)(C)C(O)/C=C/B(O)O
product: C[Si]1(C)C[C@@H](B(O)O)C[C@@H]1O
barrier: 102.0 ± 0.8 kcal/mol
reaction energy: -5.3 ± 0.8 kcal/mol

reactant: CNP1COCO1
product: C=O.C=[P+]([O-])NC
barrier: 50.8 ± 0.5 kcal/mol
reaction energy: +24.0 ± 0.5 kcal/mol

reactant: CNP1COCO1
product: C/N=P/COCO
barrier: 55.7 ± 0.5 kcal/mol
reaction energy: +35.4 ± 0.5 kcal/mol

reactant: CNP1COCO1
product: C/N=P/CO.C=O
barrier: 60.4 ± 0.5 kcal/mol
reaction energy: +51.1 ± 0.5 kcal/mol

reactant: CNP1COCO1
product: C1OCPO1.C=N
barrier: 64.5 ± 0.5 kcal/mol
reaction energy: +39.2 ± 0.5 kcal/mol

reactant: CNP1COCO1
product: C/N=P/OCOC
barrier: 81.0 ± 0.5 kcal/mol
reaction energy: +15.0 ± 0.5 kcal/mol

reactant: CC(=O)N/C=C/C(O)[SiH3]
product: CC(=O)N/C=C/C[SiH2]O
barrier: 42.2 ± 0.6 kcal/mol
reaction energy: -46.6 ± 0.6 kcal/mol

reactant: CC(=O)N/C=C/C(O)[SiH3]
product: C/C(O)=N\C=C\C(O)[SiH3]
barrier: 44.1 ± 0.6 kcal/mol
reaction energy: +12.0 ± 0.6 kcal/mol

reactant: CC(=O)N/C=C/C(O)[SiH3]
product: CC(=O)/N=C/CC(O)[SiH3]
barrier: 74.0 ± 0.6 kcal/mol
reaction energy: +6.7 ± 0.6 kcal/mol

reactant: CC(=O)N/C=C/C(O)[SiH3]
product: C=CNC(C)=O.O=C[SiH3]
barrier: 74.8 ± 0.6 kcal/mol
reaction energy: +20.9 ± 0.6 kcal/mol

reactant: CC(=O)N/C=C/C(O)[SiH3]
product: CC(=O)NC=C=C[SiH3].O
barrier: 75.4 ± 0.6 kcal/mol
reaction energy: +19.6 ± 0.6 kcal/mol

reactant: CC(=O)N/C=C/C(O)[SiH3]
product: CC(=O)/N=C\CC(O)[SiH3]
barrier: 79.5 ± 0.6 kcal/mol
reaction energy: +9.3 ± 0.6 kcal/mol

reactant: CC(=O)N/C=C/C(O)[SiH3]
product: C.O=C=N/C=C/C(O)[SiH3]
barrier: 88.3 ± 0.6 kcal/mol
reaction energy: +17.1 ± 0.6 kcal/mol

reactant: C/C=C(\CC)N(N)C(F)CC
product: C/C=C/F.CCC(CC)=NN
barrier: 60.4 ± 0.8 kcal/mol
reaction energy: +16.6 ± 0.8 kcal/mol

reactant: C/C=C(\CC)N(N)C(F)CC
product: C/C=C(\CC)[NH+](N)[C-](F)CC
barrier: 90.1 ± 0.8 kcal/mol
reaction energy: +65.2 ± 0.8 kcal/mol

reactant: C=C(CO)N=O.C=C=NCCN
product: C=C(CC(CO)N=O)/N=C/CN
barrier: 26.2 ± 2.2 kcal/mol
reaction energy: -31.1 ± 0.8 kcal/mol

reactant: C=C(CO)N=O.C=C=NCCN
product: C=C(CC(CO)=[N+]=O)[N-]CCN
barrier: 32.3 ± 2.2 kcal/mol
reaction energy: -5.4 ± 2.2 kcal/mol

reactant: C=C(CO)N=O.C=C=NCCN
product: C=C(COC(=C)NCCN)N=O
barrier: 40.6 ± 0.8 kcal/mol
reaction energy: -24.5 ± 0.8 kcal/mol

reactant: C[C@@H]1C(=S)C[C@@H]1Br
product: CC1=C(S)CC1Br
barrier: 50.6 ± 0.5 kcal/mol
reaction energy: +0.6 ± 0.5 kcal/mol

reactant: C[C@@H]1C(=S)C[C@@H]1Br
product: C/C=C\Br.C=C=S
barrier: 51.5 ± 0.6 kcal/mol
reaction energy: +26.5 ± 0.5 kcal/mol

reactant: C[C@@H]1C(=S)C[C@@H]1Br
product: C=C(S)/C(C)=C/Br
barrier: 55.3 ± 2.1 kcal/mol
reaction energy: 0.0 ± 0.5 kcal/mol

reactant: C[C@@H]1C(=S)C[C@@H]1Br
product: C[C@@H]1C(S)=C[C@@H]1Br
barrier: 56.6 ± 0.5 kcal/mol
reaction energy: +4.3 ± 0.5 kcal/mol

reactant: C[C@@H]1C(=S)C[C@@H]1Br
product: Br.CC1C=CC1=S
barrier: 56.7 ± 0.5 kcal/mol
reaction energy: +21.1 ± 0.5 kcal/mol

reactant: C[C@@H]1C(=S)C[C@@H]1Br
product: C=CC(C)C(=S)Br
barrier: 64.5 ± 0.5 kcal/mol
reaction energy: -0.6 ± 0.5 kcal/mol

reactant: C[C@@H]1C(=S)C[C@@H]1Br
product: C=CC(Br)CC=S
barrier: 67.0 ± 0.6 kcal/mol
reaction energy: +2.9 ± 0.5 kcal/mol